Lowest calculated barriers found (gas phase, electronic energies; products in contact)

Start: C/C(=N/[OH2+])c1ccncc1
  C/C(=N/O)C1=CC=[N+]=CC1   barrier 14.3 ± 0.7 kcal/mol, ΔE +3.9 ± 0.7 kcal/mol  ([1,5] hydrogen shift)
  C/C(=[NH+]/O)c1ccncc1   barrier 33.2 ± 0.7 kcal/mol, ΔE -25.7 ± 0.7 kcal/mol  ([1,2] hydrogen shift)

Start: CS(=O)C/C(Cc1ccccc1)=N/[OH2+]
  C[S+](O)C/C(Cc1ccccc1)=N/O   barrier 8.6 ± 1.0 kcal/mol, ΔE -28.9 ± 1.0 kcal/mol  (hydrogen shift)
  C[S+]1CN=C(Cc2ccccc2)O1.O   barrier 14.1 ± 1.0 kcal/mol, ΔE -60.5 ± 1.0 kcal/mol  (loss of water)
  [CH2-][S+](O)C/C(Cc1ccccc1)=N/[OH2+]   barrier 53.9 ± 1.0 kcal/mol, ΔE +29.1 ± 1.0 kcal/mol  ([1,3] hydrogen shift)

Start: C=CCC/C=N\[OH2+]
  C[CH+]CCC#N.O   barrier 10.0 ± 0.5 kcal/mol, ΔE -24.9 ± 0.5 kcal/mol  (loss of water)
  [OH+]=NC1CCCC1   barrier 21.5 ± 0.5 kcal/mol, ΔE +2.8 ± 0.5 kcal/mol
  C=CCC/C=[NH+]\O   barrier 40.5 ± 0.5 kcal/mol, ΔE -20.3 ± 0.5 kcal/mol  ([1,2] hydrogen shift)

Start: C#CC/C=N\[OH2+]
  C=C1CC=N[OH+]1   barrier 9.7 ± 0.4 kcal/mol, ΔE -25.8 ± 0.4 kcal/mol
  C#CCC#[NH+].O   barrier 17.9 ± 0.4 kcal/mol, ΔE -42.9 ± 0.4 kcal/mol  (loss of water)
  C#CC[N+]#C.O   barrier 22.2 ± 0.5 kcal/mol, ΔE -33.2 ± 0.4 kcal/mol  (loss of water)
  C#CC/C=[NH+]\O   barrier 38.0 ± 0.4 kcal/mol, ΔE -21.5 ± 0.4 kcal/mol  ([1,2] hydrogen shift)